Calculated reactions (gas phase, electronic energies; closed-shell steps only; ±0.6 kcal/mol)

Cc1o[cH:1]c([OH:2])c1ON>>CC1=C(ON)C(=[O:2])[CH2:1]O1
broken O2–H3; formed C1–H3
Ea = 69.3 kcal/mol, ΔE = -5.8 kcal/mol